Calculated relative energies of isomers, kcal/mol (gas phase, electronic energies; best shapes found)

| isomer | energy |
|---|---|
| COCC(C=[N+](C)C)CCl | 0.0 |
| COCCC(Cl)C=[N+](C)C | 1.9 ± 0.7 |
| C[N+](C)(C)[C@H]1OC[C@@H]1CCl | 6.0 ± 0.7 |
| C/N=C/C(CCl)C[O+](C)C | 32.6 ± 0.7 |

---

| isomer | energy |
|---|---|
| N#CCn1ccnn1 | 0.0 |
| N#CCC1C=NN=N1 | 16.6 ± 0.6 |
| N#CC/N=C\C=[N+]=[N-] | 21.8 ± 0.6 |
| [N-]=C/C=[N+]1\C=CN=N1 | 69.9 ± 2.3 |